Computed reactions, easiest found (gas phase, no zero-point energy; reactants and products apart; closed-shell steps only)

product, barrier, reaction energy (kJ/mol)

Reactions of C=C(/C=C1\SC1(O)Cl)CC
C=C(/C=C(\S)C(=O)Cl)CC	63 ± 3	-107 ± 3
C=C(/C=C1\SC1=O)CC.Cl	151 ± 3	14 ± 3
CCC1=C[C@]2(C1)S[C@@]2(O)Cl	194 ± 3	3 ± 3


Reactions of NOC1(CNO)COCC1=O
NO[C@]12COC[C@@]1(O)N(O)C2	211 ± 3	22 ± 3
N=CC1(ON)COCC1=O.O	261 ± 3	-106 ± 3
NOC1(CNO)COC=C1O	323 ± 3	21 ± 3


Reactions of NCCC(=S)S.O=C=C(O)NO
NCCC(S)(S)C(=O)C(=O)NO	45 ± 4	-236 ± 4
NCCC(=S)S.O=C/C(O)=[NH+]\[O-]	65 ± 4	-37 ± 4
NCCC(=S)OC(=C=O)NO.S	222 ± 4	2 ± 4


Reactions of CC#CCc1ccccc1
CC1=C2C[C@@]23C=C[C@@H]1C=C3	283 ± 2	231 ± 2
CC1=CC=C2C=CC=CC12	291 ± 2	-8 ± 2
CC1=CC1c1ccccc1	309 ± 2	70 ± 2
C=C=C=C.c1ccccc1	388 ± 2	151 ± 2
CC#C/C=C1/C=CC=CC1	405 ± 2	102 ± 2
CC1=C=CC2=CC=CC1C2	531 ± 2	284 ± 2


Reactions of C/C(N)=C\[SiH](C)C/C=C\O
C[Si@H]1C[C@H](C=O)[C@](C)(N)C1	142 ± 3	-60 ± 3


Reactions of CC1=C(O)N(C)O1
C/N=C(\O)C(C)=O	76 ± 9	-307 ± 2
C/N=C(/O)C(C)=O	93 ± 9	-276 ± 2


Reactions of C=NC1C=C1O.COC1=CCS1
C=N[C@H]1C(=O)[C@H]1[C@@]1(OC)CCS1	66 ± 4	-170 ± 4
CO[C@]1(CN[C@H]2C=C2O)C=CS1	169 ± 4	-85 ± 4


Reactions of FC(=S)C1=CCC=C1
FC(=S)C1=CC=CC1	110 ± 2	-10 ± 2